Substituent effects on [R]CCS(=O)(=O)C=C ([1,3] hydrogen shift), computed (gas phase, no zero-point energy; closed-shell steps only; lowest routes found; ±0.7 kcal/mol)

R = ethynyl: C#CCCS(=O)(=O)C=C → C#CCCS(=O)(O)=C=C

R,barrier / kcal/mol,reaction energy / kcal/mol
isopropyl,65,+56
vinyl,65,+56
propynyl,66,+56
trifluoromethoxy,66,+57
acetoxy,66,+56
hydroxy,67,+58
amino,67,+57
4-pyridyl,67,+58
bromo,68,+58
ethynyl,68,+58